[R]C1NC(=O)NC1=O: computed barriers for 49 substituents R (electronic energies, gas phase; closed-shell steps only; lowest routes found; machine-learned potential)

R = acetyl: CC(=O)C1NC(=O)NC1=O → CC(=O)C(N=C=O)C(N)=O

| R | barrier (kcal/mol) | reaction energy (kcal/mol) |
|---|---|---|
| hydroxy | 76.1 ± 0.6 | 12.8 ± 0.6 |
| dihydroxyboryl | 77.1 ± 0.7 | 13.9 ± 0.7 |
| acetamido | 78.4 ± 0.8 | 13.8 ± 0.8 |
| carbamoyl | 79.3 ± 0.7 | 14.0 ± 0.7 |
| hydroxymethyl | 79.3 ± 0.6 | 15.2 ± 0.6 |
| 2-hydroxyethyl | 79.5 ± 0.7 | 16.3 ± 0.7 |
| difluoromethyl | 80.2 ± 0.7 | 15.3 ± 0.7 |
| cyclopropyl | 80.3 ± 0.7 | 16.4 ± 0.7 |
| acetyl | 80.7 ± 0.7 | 15.0 ± 0.7 |
| dimethylphosphino | 81.1 ± 0.7 | 14.1 ± 0.7 |
| formyl | 81.2 ± 0.6 | 13.6 ± 0.6 |
| 2-furyl | 81.3 ± 0.8 | 15.3 ± 0.8 |
| methyl | 81.4 ± 0.6 | 15.9 ± 0.6 |
| trimethylsilyl | 81.4 ± 0.8 | 15.7 ± 0.8 |
| 4-chlorophenyl | 81.6 ± 1.0 | 16.3 ± 1.0 |
| ethyl | 81.7 ± 0.6 | 16.0 ± 0.6 |
| silyl | 81.8 ± 0.6 | 15.6 ± 0.6 |
| 4-fluorophenyl | 81.8 ± 1.0 | 16.3 ± 1.0 |
| cyclobutyl | 81.8 ± 0.8 | 16.0 ± 0.8 |
| vinyl | 81.8 ± 0.6 | 16.0 ± 0.6 |
| oxiranyl | 81.8 ± 0.7 | 14.9 ± 0.7 |
| fluoromethyl | 81.9 ± 0.6 | 15.2 ± 0.6 |
| aminomethyl | 81.9 ± 0.6 | 15.2 ± 0.6 |
| cyano | 81.9 ± 0.6 | 14.7 ± 0.6 |
| chloromethyl | 81.9 ± 0.6 | 15.4 ± 0.6 |
| methoxymethyl | 82.0 ± 0.7 | 15.2 ± 0.7 |
| 4-pyridyl | 82.0 ± 0.9 | 16.5 ± 0.9 |
| 4-cyanophenyl | 82.0 ± 1.1 | 16.7 ± 1.1 |
| 2-thienyl | 82.3 ± 0.8 | 15.9 ± 0.8 |
| cyanomethyl | 82.3 ± 0.7 | 15.9 ± 0.7 |
| allyl | 82.3 ± 0.7 | 15.8 ± 0.7 |
| H | 82.4 ± 0.5 | 15.7 ± 0.5 |
| isopropenyl | 82.7 ± 0.7 | 16.0 ± 0.7 |
| isopropyl | 82.8 ± 0.7 | 15.9 ± 0.7 |
| ethynyl | 83.0 ± 0.6 | 15.8 ± 0.6 |
| 4-aminophenyl | 83.0 ± 1.0 | 16.2 ± 1.0 |
| phenoxy | 83.2 ± 1.0 | 16.3 ± 1.0 |
| tert-butyl | 83.4 ± 0.8 | 17.3 ± 0.8 |
| 4-methylphenyl | 83.4 ± 1.0 | 16.2 ± 1.0 |
| methoxy | 83.5 ± 0.6 | 13.2 ± 0.6 |
| methylthio | 83.7 ± 0.6 | 16.0 ± 0.6 |
| 2-oxopropyl | 83.7 ± 0.8 | 16.3 ± 0.8 |
| methoxycarbonyl | 83.9 ± 0.8 | 14.8 ± 0.8 |
| acetoxy | 84.1 ± 0.8 | 17.1 ± 0.8 |
| trifluoromethoxy | 84.6 ± 0.8 | 14.9 ± 0.8 |
| trifluoromethyl | 84.9 ± 0.8 | 15.7 ± 0.8 |
| fluoro | 85.8 ± 0.6 | 14.4 ± 0.6 |
| carboxymethyl | 86.2 ± 0.8 | 18.6 ± 0.8 |
| bromo | 86.5 ± 0.6 | 15.8 ± 0.6 |